Isomers by computed energy, kcal/mol (electronic energies, gas phase; best shapes found; ±0.5 kcal/mol)

C=CN(C)[Si@@H]1NCN[C@]1(C)F < C=N[Si@H]1N(C)CCN[C@]1(C)F < C=CN(C)[Si@H](N=C)[C@](C)(N)F
0, 5, 11

C[C@H]1CC(C)(C)[C@H](Cl)N1S < C[C@H]1CSN(CCl)[C@H](C)C1 < C=C(C)CC(C)N(S)CCl
0, 5, 23

N#CN1CCPC1=O < N#COC1=NCCP1 < C=N/C(OC#N)=P\C < N#COC1N2CCP12
0, 23, 47, 51

CC1CC=CC(OO)=N1 < CC1=NC(OO)=CCC1 < CC1C=C(OO)N=CC1
0, 7, 12

CCC(=O)NO < CC/C(O)=N\O < CC/C(O)=[NH+]\[O-] ≈ CCC(O)N=O
0, 6, 25, 25

N[C@]1(Cl)CC[C@@H]1Cl < CCC(N)=C(Cl)Cl ≈ CCC(=N)C(Cl)Cl < C=CC(N)C(Cl)Cl < NC1(C(Cl)Cl)CC1 < [NH3+]C1([C-](Cl)Cl)CC1 < [NH3+]C1(C(Cl)Cl)[CH-]C1
0, 2, 2, 8, 10, 73, 80